Loss of propene, calculated barrier and reaction energy (gas phase, no zero-point energy; products apart; closed-shell steps only; ±0.6 kcal/mol)

barrier, reaction energy in kcal/mol
COC(C)=C=NC(C)C → C=CC.COC(C)C#N: 36, -5
CCCN(N)C#CP → C=CC.NN=C=CP: 51, 10
CC(C)C1CCC=C1F → C=CC.FC1=CCCC1: 62, 25
C/C=C/C(C)(Br)C(C)C → C=CC.CC/C=C(/C)Br: 64, 26
C/C=C/C(C)(Br)C(C)C → C=CC.CC/C=C(\C)Br: 64, 27
CCCOC1CS1 → C=CC.OC1CS1: 72, 17
CCCN([SiH3])CC → C=CC.CCN[SiH3]: 76, 17